Calculated reactions (electronic energies, gas phase; relative to separate molecules; closed-shell steps only; machine-learned potential, ±0.7 kcal/mol)

reaction, barrier (kcal/mol)
CNC1(S)NCCN1>>CNC1=[NH+]CCN1.[SH-]  9
CNC1(S)NCCN1>>CNC(=S)NCCN  25
CNC1(S)NCCN1>>CNC1=NCCN1.S  52
CNC1=N[C@H](F)[C@H](C)C1>>CNC1=CC(C)C=N1.F  46
CNC1=N[C@H](F)[C@H](C)C1>>CNC1=[NH+][C-](F)C(C)C1  89
CNC1=N[C@H](F)[C@H](C)C1>>CNC1=C[C@@H](C)[C@@H](F)N1  90
CNC1=N[C@H](F)[C@H](C)C1>>CNC1=NC=C(C)C1.F  93
CNC1=N[C@H](F)[C@H](C)C1>>CN=C=NC(F)C(C)C  94
[NH2+]=C1[BH2-]CC=C1P>>[NH+]#C[BH2-]C/C=C/P  85
C=NCN=O.Cl/C=C1\CN1>>O=NCNCC(Cl)C1=NC1  16
C=NCN=O.Cl/C=C1\CN1>>C=NCN([O-])C(Cl)C1=[NH+]C1  16
C=NCN=O.Cl/C=C1\CN1>>C=N/C=N/OC1(CCl)CN1  24
C=NCN=O.Cl/C=C1\CN1>>O=N/C=N/C[C@H](Cl)[C@H]1CN1  30